Hydrogen shift: 10 computed examples (gas phase, electronic energies; closed-shell steps only; ±3 kJ/mol)

(reaction energy; kJ/mol)
- OC1=NC(=S)NC(Cl)C1 → OC1CC(Cl)=[NH+]C([S-])=N1: 154
- CC12CN=C(C1)OCB2S → CC12C=NC(=[O+]C[BH-]1S)C2: 120
- C=C1CCNC1CCl → C=C1[CH-]C[NH2+]C1CCl: 239
- C/N=C1\C(=O)SCCN1C → C/N=C1\C(=O)S[CH-]C[NH+]1C: 262
- CN1CNC(F)CC1=S → C[NH+]1CNC(F)C=C1[S-]: 121
- C[C@@H]1CC(=S)N(O)[C@H](C)C1 → CC1C=C([S-])[NH+](O)C(C)C1: 127
- NC1CBCS1 → [NH2+]=C1C[BH2-]CS1: 42
- O[SiH]1CC2=C(C2)C(=S)N1 → O[SiH]1C=C2CC2=C([S-])[NH2+]1: 113
- CB1OCNC(F)=C1C=O → CB1[OH+]CN=C(F)/C1=C\[O-]: 181
- C=C1CN(N)CCN1 → C=C1CN(N)[CH-]C[NH2+]1: 312